Calculated relative energies of isomers, kcal/mol (electronic energies, gas phase; best shapes found; from a machine-learned potential, ±0.7 kcal/mol)

isomer,energy
CNOC(=N)C(Cl)C(C)=N,0.0
C=C(N)C(Cl)C(=N)ONC,2.6
CNO[C@]1(N)CC(=N)[C@H]1Cl,12.1